Computed barriers and reaction energies (gas phase, electronic energies; products apart; closed-shell steps only; ±0.8 kcal/mol)

CCOCC/C(=N/[OH:3])[CH2:1][CH3:2]>>CCOCCC(N=[O:3])=[CH2:1].[CH4:2]
broken C1–C2, O3–H4; formed C2–H4
ΔE +36.3 kcal/mol   barrier 78.6 kcal/mol


C=C(C)/C(=N\C)[C@@H](N)[C@H:1]([NH2:2])[OH:3]>>C=C(C)/C(=N\C)C(N)[CH:1]=[O:3].[NH3:2]
broken C1–N2, O3–H4; formed N2–H4
ΔE +15.1 kcal/mol   barrier 41.3 kcal/mol

C=C(C)/C(=N\C)[C@@H](N)[C@H:1]([NH2:2])[OH:3]>>C=C(C)/C(=N\C)C(N)[CH:1]=[NH:2].[OH2:3]
broken C1–O3, N2–H4; formed O3–H4
ΔE +17.6 kcal/mol   barrier 59.7 kcal/mol